Calculated reaction energies (gas phase, electronic energies; relative to separate molecules; ±0.6 kcal/mol)

reaction, reaction energy (kcal/mol)
C=CC=C.CC#CCOC(C)=O>>C=C=C(COC(C)=O)C(C)C=C,-22
C=CC=C.COC(=O)CSC>>C=CCCO/C(=C/SC)OC,15